[3,3] sigmatropic shift, calculated (gas phase, no zero-point energy; closed-shell steps only; ±0.7 kcal/mol)

reaction energy in kcal/mol
C=C[C@@H]1C[C@]1(C)C=N | CC1=CNCC=CC1 | -11.6
S=COC1CCCC=N1 | O=CSC1CCCC=N1 | -8.2
CC(=S)CCC(F)=C(C)C | C=C(C)SC(C)(C)C(=C)F | 7.0
C=C=C(NC(=S)N=O)C(C)Br | CC(Br)C#CCSC(=N)N=O | 8.3
C=C[C@@H](Cl)[C@](N)(F)C=C | N/C(F)=C\CC/C=C/Cl | 2.1
CO/C=C(/C)C(F)(Cl)C=C=S | C#CSC(OC)/C(C)=C(/F)Cl | 17.9
C=C=C(NC=C)C(C)NC | CNC(C)C#CCCC=N | -3.5
ClC#CCC1(Cl)C=NOC1 | C=C=C(Cl)N1C=C(Cl)CO1 | 17.9
COC1(NC=O)C=CC1 | COC1=CC(OC=N)C1 | 9.7
C=C=C=C(N)CCC#N | C=C=NC(=C=C)C(=C)N | 23.6
O=C(Cl)C1CC=CP1 | P=CC1CC=C(Cl)O1 | 33.3
CC1=CCP(C(=O)O)C1N | C=C[C@@]1(C)OC(O)=P[C@H]1N | 31.1